Easiest reactions found, calculated (gas phase, electronic energies; products apart)

C=C(C)ONC(C)C
- CC(C)=N.CC(C)=O: barrier 125 ± 3 kJ/mol   ΔE -150 ± 2 kJ/mol
- CC(C)N1OC1(C)C: barrier 300 ± 3 kJ/mol   ΔE -2 ± 2 kJ/mol
C=C(N)[Si]1(C=S)CN(C)S1
- C=C(N)[Si]([S-])(C=S)[N+](=C)C: barrier 133 ± 3 kJ/mol   ΔE -126 ± 3 kJ/mol
- C=C([NH-])[Si]1(C=[SH+])CN(C)S1: barrier 192 ± 9 kJ/mol   ΔE 179 ± 9 kJ/mol
- CC(=N)[Si]1(C=S)CN(C)S1: barrier 279 ± 3 kJ/mol   ΔE 3 ± 3 kJ/mol